Loss of ethylene, calculated (electronic energies, gas phase; products apart; closed-shell steps only; from a machine-learned potential)

barrier, reaction energy in kJ/mol
- C=C(C)C(C)/C(=C\O)OCC → C=C.C=C(C)C(C)C(=O)CO: 218 ± 2, +23 ± 2
- CCC(CO)/C(C)=C\N → C/C(=C\CO)CN.C=C: 279 ± 3, +135 ± 3
- CCC=C=CN(C)CC → C=C.CCC=C=CNC: 312 ± 3, +93 ± 3
- C=C(N)CN(C)CC → C=C.C=C(N)CNC: 287 ± 2, +96 ± 2
- CCC(C)(C#N)N=C=O → C/C(C#N)=N\C=O.C=C: 305 ± 3, +191 ± 3
- CCN1C=CCN(S)C1C → C=C.CC1N=CCCN1S: 251 ± 3, +82 ± 3
- C=CC(S)OCN → C=C.NCOC=S: 253 ± 9, +35 ± 2
- CCN1[C@@H](C)S[C@@H]1C → C=C.C[C@@H]1N[C@@H](C)S1: 309 ± 3, +97 ± 2
- CCC(C#C[SiH2]C)CC#N → C=C.C[SiH2]C=C=CCC#N: 266 ± 3, +142 ± 3
- C=C(C=S)OCC → C=C.CC(=O)C=S: 207 ± 2, +44 ± 2